Isomers, calculated energies in kcal/mol (gas phase, no zero-point energy; best shapes found; from a machine-learned potential, ±0.6 kcal/mol)

C=C(N)[B-](C)(C#[O+])CC  0.0
C=C(N)B(CC)C(C)=O  5.3
CCB(C(C)=N)C(C)=O  8.7
C=C(N)B(CC)C(=C)O  9.9
C=C1O[B-]1(CC)C(C)=[NH2+]  11.7
C=C1NC(C)(O)B1CC  24.5